Easiest reactions found, calculated (electronic energies, gas phase; products apart; closed-shell steps only; from a machine-learned potential, ±3 kJ/mol)

# CC[C@@H](S)[C@H](C)C(C)(C)F

| product | barrier (kJ/mol) | reaction energy (kJ/mol) | kind |
|---|---|---|---|
| C=C(C)[C@@H](C)[C@H](S)CC.F | 240 | +68 | loss of hydrogen fluoride |
| C/C=C/C(C)C(C)(C)F.S | 298 | +72 | loss of hydrogen sulfide |
| CCC(C)(C)F.CCC=S | 325 | +81 |  |